[1,4] hydrogen shift, calculated (gas phase, no zero-point energy; closed-shell steps only)

reaction energy in kcal/mol
- C=C(C)C(=N)/C(S)=C/O → C=C(C)C(=[NH2+])/C([S-])=C/O: -4.0 ± 0.6
- C/N=C(\C)[C@@H](S)[C@](C)(F)S → C/[NH+]=C(\C)[C@@H]([S-])[C@](C)(F)S: 6.2 ± 0.7
- O/C=C1/CSCNN1 → [O-]/C=C1/CSCN[NH2+]1: 17.2 ± 0.6
- O=CCC([SiH3])C=[N+]([O-])[O-] → O=CC/C([SiH3])=C\N([O-])O: 13.8 ± 0.6
- C=C=C1CCOC=C1S → C=CC1=C([S-])C=[O+]CC1: 6.8 ± 2.1
- CCN=C=C=NC=O → CC=[N+]=C=C/N=C\[O-]: -4.9 ± 0.6
- C/C=C(\N)C(=O)O → CCC(=[NH2+])C(=O)[O-]: 15.1 ± 0.5
- C/N=C(\C=C=O)C(C)=S → C=C([S-])/C(=C/C#[O+])NC: 20.1 ± 0.6
- C=CC(OC)N(C)C=C → C=C[C-](OC)/[N+](C)=C\C: 26.9 ± 0.7
- C/C(F)=C1\NN1C → [CH2-][N+]1=C(C(C)F)N1: 38.0 ± 0.5
- C=C1CNC(Cl)=CS1 → CC1=[S+][CH-]C(Cl)=NC1: 17.1 ± 0.6
- CCNC1CP(C)C=C1C → CCN[C@@H]1C=P(C)=C[C@H]1C: 50.0 ± 0.7